Calculated relative energies of isomers, eV (gas phase, electronic energies; best shapes found; ±0.02 eV)

| isomer | energy |
|---|---|
| CC1(Br)CSN(O)C1 | 0.00 |
| CC(C)(Br)CSN=O | 0.10 |
| CC(CS)(CBr)N=O | 0.46 |
| CC(Br)(CS)CN=O | 0.47 |
| CC1(Br)CS[NH+]([O-])C1 | 0.85 |
| CC1(Br)[CH-][SH+]N(O)C1 | 2.23 |

| isomer | energy |
|---|---|
| NC(=O)C1=NC1 | 0.00 |
| C=C1[N-]OC1=[NH2+] | 2.69 |
| NC1=C2CN2O1 | 3.72 |

| isomer | energy |
|---|---|
| CNC1(C)OCCN1CO | 0.00 |
| CNC1(C)OCCCN1O | 1.20 |
| C/N=C(\C)N(O)CCCO | 1.39 |
| CNC(C)OCCCN=O | 2.26 |

| isomer | energy |
|---|---|
| OC1(C2C=CNC2)CC1 | 0.00 |
| C=C=C(CN)C(=O)CC | 0.06 |
| C=C(O)CCC#CCN | 0.70 |
| C=C=C(CN)C1(O)CC1 | 1.02 |

| isomer | energy |
|---|---|
| C=C=C(C)SC(=S)C(C)S | 0.00 |
| C=C=C(C)S/C(S)=C(/C)S | 0.25 |
| C#C[C@@]1(C)S[C@H]([C@H](C)S)S1 | 0.34 |
| C=C=C(C)S[C@]1(S)S[C@H]1C | 0.34 |

| isomer | energy |
|---|---|
| N/C=C\N=C\Cl | 0.00 |
| C=N/C(Cl)=C/N | 0.04 |
| N=C/C=N/CCl | 0.24 |
| NC=C=NCCl | 0.87 |
| [CH2-][N+]#CC(N)Cl | 1.52 |